Calculated reaction path (gas phase, electronic energies; machine-learned potential, ±2 kJ/mol)

CC=C=C([SiH3])NC → C=N.CCC#C[SiH3]

Start (Å)
C -0.89 -2.22 1.49
C -0.54 -0.76 1.58
C -0.28 0.00 0.55
C -0.09 0.72 -0.54
Si -1.58 1.54 -1.32
N 1.14 0.83 -1.21
C 2.30 0.32 -0.51
H -0.92 -2.55 0.45
H -1.86 -2.42 1.94
H -0.16 -2.83 2.02
H -0.49 -0.33 2.58
H -1.96 0.85 -2.57
H -2.70 1.51 -0.37
H -1.23 2.93 -1.66
H 1.29 1.76 -1.58
H 2.21 -0.76 -0.40
H 2.42 0.75 0.49
H 3.19 0.53 -1.09

Saddle point (Å), 211 kJ/mol above the start
C 0.02 -2.01 1.53
C 0.17 -0.49 1.48
C -0.79 0.20 0.67
C -0.64 0.76 -0.51
Si -1.88 1.46 -1.68
N 0.84 0.96 -0.97
C 1.79 0.08 -0.62
H -0.04 -2.41 0.52
H -0.89 -2.29 2.06
H 0.87 -2.46 2.04
H 0.27 -0.07 2.49
H -1.93 0.67 -2.92
H -3.21 1.50 -1.05
H -1.46 2.83 -2.05
H 1.10 1.92 -0.77
H 1.68 -0.94 -0.95
H 1.20 -0.29 0.94
H 2.77 0.45 -0.36

Product (Å), 37 kJ/mol from the start
C -0.44 -2.25 2.13
C 0.05 -0.81 2.03
C -0.49 -0.12 0.85
C -0.95 0.44 -0.12
Si -1.73 1.29 -1.53
N 1.37 1.80 -1.92
C 2.08 0.77 -1.69
H -0.14 -2.82 1.25
H -1.52 -2.28 2.20
H -0.02 -2.73 3.01
H -0.24 -0.25 2.92
H -1.24 0.74 -2.81
H -3.18 1.03 -1.44
H -1.51 2.74 -1.47
H 1.92 2.52 -2.37
H 1.61 -0.08 -1.21
H 1.14 -0.78 1.99
H 3.14 0.69 -1.95

Bond lengths, start to saddle to product (Å; atoms in order): C4-N6 1.41, 1.56, 3.24; C7-H17 1.09, 1.71, 4.10; C2-H17 3.49, 1.18, 1.09